Substituent effects on [R]C=CO with vinyl alcohol (addition), calculated (gas phase, no zero-point energy; relative to separate molecules; lowest routes found)

R = aminomethyl: C=CO.NC/C=C/O → NCC(CO)CC=O

| R | barrier (eV) | reaction energy (eV) |
|---|---|---|
| trifluoromethoxy | 1.48 ± 0.03 | -1.52 ± 0.03 |
| amino | 1.04 ± 0.02 | -1.34 ± 0.02 |
| aminomethyl | 1.45 ± 0.02 | -1.36 ± 0.02 |
| mercapto | 1.63 ± 0.02 | -1.29 ± 0.02 |
| bromo | 1.50 ± 0.02 | -1.48 ± 0.02 |
| methoxy | 1.20 ± 0.02 | -1.33 ± 0.01 |
| cyclopropyl | 1.43 ± 0.02 | -1.24 ± 0.02 |
| fluoro | 1.33 ± 0.02 | -1.64 ± 0.02 |
| carboxymethyl | 1.54 ± 0.02 | -1.28 ± 0.02 |
| fluoromethyl | 1.51 ± 0.02 | -1.25 ± 0.02 |
| H | 1.50 ± 0.01 | -1.28 ± 0.01 |